Lowest calculated barriers found (gas phase, no zero-point energy; reactants and products apart; closed-shell steps only; machine-learned potential)

**C[C@@H](N)[C@@H]1CC(C)(C)O1**

| product | barrier (kcal/mol) | reaction energy (kcal/mol) | kind |
|---|---|---|---|
| C=C(C)C.CC(N)C=O | 57.0 ± 0.6 | 12.5 ± 0.6 | retro-[2+2] cycloaddition |
| C=C(C)C[C@H](O)[C@@H](C)N | 60.3 ± 0.6 | -2.7 ± 0.6 |  |
| C=CC(C)N.CC(C)=O | 66.5 ± 0.6 | 8.9 ± 0.6 | retro-[2+2] cycloaddition |

**C=N[C]C1=CC1.CC=S**

| product | barrier (kcal/mol) | reaction energy (kcal/mol) | kind |
|---|---|---|---|
| C=N[C]C1(C(C)S)C=C1 | 17.3 ± 0.6 | -23.0 ± 0.6 | addition |

**SC1=CCNC=N1**

| product | barrier (kcal/mol) | reaction energy (kcal/mol) | kind |
|---|---|---|---|
| [S-]C1=CCNC=[NH+]1 | 28.6 ± 0.5 | 10.2 ± 0.5 | [1,3] hydrogen shift |
| C=C/C(S)=N\C=N | 34.9 ± 0.5 | 14.8 ± 0.5 | ring opening |
| S=C1CCNC=N1 | 49.2 ± 0.5 | -7.4 ± 0.5 | [1,3] hydrogen shift |
| SC1=NC=NCC1 | 49.3 ± 0.5 | -2.7 ± 0.5 | [1,5] hydrogen shift |
| SC1=NCNC=C1 | 57.2 ± 0.5 | 0.1 ± 0.5 | [1,5] hydrogen shift |
| SC1=CC=[NH+][CH-]N1 | 61.6 ± 0.5 | 35.1 ± 0.5 | hydrogen shift |

**C=C(C)[C@@H]1C(=O)N[C@H]1O**

| product | barrier (kcal/mol) | reaction energy (kcal/mol) | kind |
|---|---|---|---|
| C=C(C)C=C=O.N=CO | 42.5 ± 0.6 | 23.6 ± 0.7 | retro-[2+2] cycloaddition |
| C=C(C)/C=C/O.N=C=O | 44.3 ± 0.6 | 9.2 ± 0.6 | retro-[2+2] cycloaddition |
| CC(C)=CC(=O)NC=O | 54.5 ± 0.6 | -19.6 ± 0.6 |  |
| C=C(C)[C@@H]1C(O)=N[C@H]1O | 65.4 ± 0.6 | 16.7 ± 0.6 | [1,3] hydrogen shift |

**C/C=C/SC#C/C(C)=N\C**

| product | barrier (kcal/mol) | reaction energy (kcal/mol) | kind |
|---|---|---|---|
| C=NC(C)=C=CS/C=C/C | 42.1 ± 0.7 | 4.4 ± 0.7 | [1,5] hydrogen shift |
| C=N/C(C)=C/[C]S/C=C/C | 47.7 ± 0.7 | 25.8 ± 0.7 | [1,4] hydrogen shift |
| C#CC.C/N=C(/C)C=C=S | 53.3 ± 0.7 | 21.1 ± 0.7 |  |
| C/C=C/C(=C=S)/C(C)=N\C | 57.0 ± 2.2 | -13.7 ± 0.7 | [1,3] shift of a group |

**N#CCC=N.SC1=C(Cl)C1**

| product | barrier (kcal/mol) | reaction energy (kcal/mol) | kind |
|---|---|---|---|
| N=CCC(=N)C1(Cl)CC1=S | 25.4 ± 0.7 | -25.4 ± 0.7 | addition |
| N#C/C=C/N[C@@]1(S)C[C@@H]1Cl | 26.6 ± 0.7 | -46.4 ± 0.7 | addition |
| N=CC=C=N[C@@]1(Cl)C[C@@H]1S | 32.5 ± 0.7 | -21.5 ± 0.7 | addition |
| N=CC/C=N/C1(Cl)C=C1S | 41.5 ± 0.7 | -9.4 ± 0.7 | addition |